Calculated barriers for different R in [R]C(N)(O)CC(=C)C (loss of water) (gas phase, no zero-point energy; products apart; lowest routes found; ±0.03 eV)

R = cyclopropyl: C=C(C)CC(N)(O)C1CC1 → C=C(C)CC(=N)C1CC1.O

barrier, reaction energy (eV)
- dimethylphosphino  2.18  0.52
- isopropyl  2.18  0.47
- cyclopropyl  2.32  0.42
- chloromethyl  2.33  0.59
- H  2.37  0.60